Calculated reaction energies (electronic energies, gas phase; relative to the pair in contact; products in contact)

C=C(C)[CH2:1][Cl:2].C=C[O-:3]>>C=C[O:3][CH2:1]C(=C)C.[Cl-:2]
broken C1–Cl2; formed C1–O3
ΔE -23.0 ± 0.6 kcal/mol

[BH4-:3].c1ccc(C[CH2:1][Cl:2])cc1>>[BH3:3].[Cl-:2].c1ccc(C[CH3:1])cc1
broken C1–Cl2, B3–H4; formed C1–H4
ΔE -11.3 ± 0.7 kcal/mol

ClCC[c:1]1cc[cH:2]cc1.[BH4-:3]>>ClCC[C:1]1([BH3-:3])C=C[CH2:2]C=C1
broken B3–H4; formed C1–B3, C2–H4
ΔE 7.6 ± 0.7 kcal/mol

ClCCc1c[cH:2]cc[cH:1]1.[BH4-:3]>>ClCCC1=C[CH2:2]C=C[CH:1]1[BH3-:3]
broken B3–H4; formed C1–B3, C2–H4
ΔE 6.7 ± 0.7 kcal/mol

ClCC[c:1]1cccc[cH:2]1.[BH4-:3]>>ClCC[C:1]1([BH3-:3])C=CC=C[CH2:2]1
broken B3–H4; formed C1–B3, C2–H4
ΔE 9.2 ± 0.7 kcal/mol

C=[O+:2][CH3:3].ClCC1C[O:1]1>>C=[O:2].ClCC1C[O+:1]1[CH3:3]
broken O2–C3; formed O1–C3
ΔE 4.9 ± 0.6 kcal/mol

C([Cl:1])[CH:2]1C[O:3]1.[NH2+]=[CH2:4]>>N[CH2:4][O:3]C[CH:2]1C[Cl+:1]1
broken C2–O3; formed Cl1–C2, O3–C4
ΔE 18.9 ± 0.5 kcal/mol

C=[NH2+:3].ClCC1[CH2:1][O:2]1>>C=[NH+:3][CH2:1]C(CCl)[OH:2]
broken C1–O2, N3–H4; formed C1–N3, O2–H4
ΔE -32.7 ± 0.5 kcal/mol

O=[C:1](CCl)[OH:2].O=[N+:3]=O>>O=[N+:3]([O-])[OH:2].[O+]#[C:1]CCl
broken C1–O2; formed O2–N3
ΔE 23.8 ± 0.6 kcal/mol

O=[N+:3]=[O:4].OC([CH2:1]Cl)=[O:2]>>O=[N+:3]([O:2]/C(O)=[CH:1]/Cl)[OH:4]
broken C1–H5; formed O2–N3, H5–O4
ΔE 45.4 ± 0.6 kcal/mol

OC[CH2:1][Cl:2].[Br-:3]>>OC[CH2:1][Br:3].[Cl-:2]
broken C1–Cl2; formed C1–Br3
ΔE -2.0 ± 0.5 kcal/mol

O[CH2:1][CH2:2][Cl:3].[Br-]>>O[CH:1]=[CH2:2].[Br-].[ClH:3]
broken C1–H4, C2–Cl3; formed Cl3–H4
ΔE -5.7 ± 0.4 kcal/mol

ClC[CH2:1][OH:2].[Br-]>>ClC[CH:1]=[O:2].[Br-].[H:3][H:4]
broken C1–H3, O2–H4; formed H3–H4
ΔE 24.7 ± 0.4 kcal/mol

OC[CH2:1][Cl:2].[Br-:3]>>OC[CH2-:1].[Cl:2][Br:3]
broken C1–Cl2; formed Cl2–Br3
ΔE 59.5 ± 2.0 kcal/mol

ClC[CH2:1][OH:2].[Br-:3]>>ClC[CH2:1][Br:3].[OH-:2]
broken C1–O2; formed C1–Br3
ΔE 50.2 ± 0.5 kcal/mol

C[O+]=[CH2:2].OC(CCCl)=[O:1]>>CO[CH2:2][O:1]C(=[OH+])CCCl
formed O1–C2
ΔE -8.0 ± 0.6 kcal/mol

C=[O+:2][CH3:3].O=C(CCCl)[OH:1]>>C=[O:2].O=C(CCCl)[OH+:1][CH3:3]
broken O2–C3; formed O1–C3
ΔE 24.7 ± 0.7 kcal/mol

C=[O+:2][CH3:3].OC(CCCl)=[O:1]>>C=[O:2].[OH+]=C(CCCl)[O:1][CH3:3]
broken O2–C3; formed O1–C3
ΔE -5.7 ± 0.7 kcal/mol

C[C:1](=O)CCCl.N#[C-:2]>>C[C:1]([O-])(CCCl)[C:2]#N
formed C1–C2
ΔE 1.2 ± 0.6 kcal/mol

CC(=O)C[CH2:1][Cl:2].N#[C-:3]>>CC(=O)C[CH2:1][C:3]#N.[Cl-:2]
broken C1–Cl2; formed C1–C3
ΔE -38.9 ± 0.6 kcal/mol

CC(=O)[CH2:3][CH2:1][Cl:2].N#[C-:4]>>CC(=O)[CH:3]=[CH2:1].N#[CH:4].[Cl-:2]
broken C1–Cl2, C3–H5; formed H5–C4
ΔE -17.4 ± 0.6 kcal/mol

N#[C-:2].O=C(CCCl)[CH3:1]>>N#[CH:2].[O-]C(CCCl)=[CH2:1]
broken C1–H3; formed H3–C2
ΔE 4.9 ± 0.6 kcal/mol